Lowest calculated barriers found (gas phase, electronic energies; machine-learned potential, ±0.5 kcal/mol)

reactant: C=NC(C)(C)PS
product: CC1(C)NCSP1
barrier: 21.7 kcal/mol
reaction energy: -16.8 kcal/mol

reactant: C=NC(C)(C)PS
product: CC(C)=[N+](C)P[S-]
barrier: 22.1 kcal/mol
reaction energy: 0.4 kcal/mol

reactant: C=NC(C)(C)PS
product: CNC(C)(C)P=S
barrier: 36.2 kcal/mol
reaction energy: -4.9 kcal/mol

reactant: C=NC(C)(C)PS
product: CN1P(S)C1(C)C
barrier: 45.9 kcal/mol
reaction energy: -2.3 kcal/mol

reactant: C=NC(C)(C)PS
product: C=[N+](P[S-])C(C)C
barrier: 66.5 kcal/mol
reaction energy: 6.2 kcal/mol